Isomers, calculated energies in kcal/mol (gas phase, no zero-point energy; best shapes found; ±0.6 kcal/mol)

C/C=N\CC(C)=O < CC1=CNC(C)O1 < C=CO/C(C)=C\N < CC1=[NH+][CH-]C(C)O1
0.0, 0.2, 15.2, 35.8

CB1CCSC1(C)F < C=C(F)SCCBC < C=CSC(C)(F)BC < C/B=C\CSC(C)F < C[B-]1=CC[SH+]C1(C)F
0.0, 30.4, 34.5, 39.9, 49.3

C=CC1SC1=O < C=C=CC(=O)S < C=C=CC(O)=S < C#C/C=C(/O)S < C=C=C=C(O)S
0.0, 2.3, 4.2, 18.9, 29.5

CNC(=O)C(=N)C(C)C < CC(C)C1NNCC1=O < CC(C)C1NN(C)C1=O < C/N=[NH+]/C(=C/[O-])C(C)C < CNNC(=C=O)C(C)C
0.0, 31.8, 34.4, 57.6, 58.5